Easiest reactions found, calculated (gas phase, electronic energies; products apart; machine-learned potential)

reactant: OCN(F)Cl
product: F.O=CNCl
barrier: 49 ± 1 kcal/mol
reaction energy: -48 ± 1 kcal/mol

reactant: OCN(F)Cl
product: F.O/C=N\Cl
barrier: 50 ± 1 kcal/mol
reaction energy: -48 ± 1 kcal/mol

reactant: OCN(F)Cl
product: F.O/C=N/Cl
barrier: 54 ± 1 kcal/mol
reaction energy: -45 ± 1 kcal/mol

reactant: OCN(F)Cl
product: OC(Cl)NF
barrier: 69 ± 1 kcal/mol
reaction energy: -24 ± 1 kcal/mol

reactant: OCN(F)Cl
product: Cl.FN1CO1
barrier: 70 ± 2 kcal/mol
reaction energy: 27 ± 1 kcal/mol

---

reactant: F[C@@H](N=S)[C@H]1CS1
product: F[C@H]1N=[S+]C[C@H]1[S-]
barrier: 28 ± 2 kcal/mol
reaction energy: 6 ± 2 kcal/mol

reactant: F[C@@H](N=S)[C@H]1CS1
product: F/C(=N/[S-])C1C[SH+]1
barrier: 47 ± 2 kcal/mol
reaction energy: 28 ± 2 kcal/mol

reactant: F[C@@H](N=S)[C@H]1CS1
product: FC1C=[S+]CN1[S-]
barrier: 53 ± 2 kcal/mol
reaction energy: 4 ± 2 kcal/mol

reactant: F[C@@H](N=S)[C@H]1CS1
product: C1=CS1.F/C=N\S
barrier: 57 ± 2 kcal/mol
reaction energy: 37 ± 2 kcal/mol